Calculated relative energies of isomers, kcal/mol (electronic energies, gas phase; best shapes found; ±0.6 kcal/mol)

N[C@@H]1C[C@H](PO)NN1 < N=CCC(NN)PO < N[C@@H]1C[C@H]([P-]O)[NH2+]N1
0.0, 17.4, 40.7

C[C@@H]1[C@H](S)C(=O)N[C@@H]1C < C[C@@H]1C(S)=C(O)C[C@H]1N < C[C@H](C(=S)C=O)[C@@H](C)N < C[C@H](C(S)=C=O)[C@@H](C)N
0.0, 20.1, 33.0, 34.9

CCOC1=C(C)/C(=N\N)C1 < C=C(OCC)C(C)=C=NN < CCO/C(C)=C1/C/C1=N/N
0.0, 6.6, 25.6

O/C(=C\C1=NNC1)CF < O=C(/C=C1/CNN1)CF < C=C(/C=C(\O)CF)N=N < O=C(CF)CC12CN1N2 < O/C(=C\C12CN1N2)CF < OC(=C=C1CNN1)CF
0.0, 1.1, 2.2, 25.8, 27.7, 34.2